CS(=O)CS(=O)(=O)Cl with 6 partners: lowest calculated barriers found (gas phase, no zero-point energy; relative to separate molecules; products apart, ions in contact; ±3 kJ/mol)

| partner | products | barrier (kJ/mol) | reaction energy (kJ/mol) |
|---|---|---|---|
| trimethylamine | CS(=O)C=S(=O)([O-])Cl.C[NH+](C)C | 1 | -30 |
| dimethylamine | C[NH+](C)S(=O)(=O)CS(C)=O.[Cl-] | 81 | -49 |
| phosphaethene | CPO[S+](C)C=S(=O)([O-])Cl | 109 | -86 |
| aniline | CS(=O)C=S(=O)([O-])Cl.[NH2+]=C1C=CC=CC1 | 128 | 104 |
| ethanol | CCOS(=O)(=O)CS(C)=O.Cl | 164 | -45 |
| isoprene | CC(C)=CCC(S(C)=O)S(=O)(=O)Cl | 184 | -102 |